Calculated reactions and barriers (gas phase, electronic energies; relative to separate molecules; machine-learned potential)

CC(C=[CH2:3])=[CH2:2].C[Si](C)(Cl)[CH3:1]>>CC(=C[CH2:3][CH2:1][Si](C)(C)Cl)[CH3:2]
broken C1-H4; formed C1-C3, H4-C2
Ea = 55.0 ± 2.1 kcal/mol; reaction energy -18.4 ± 0.7 kcal/mol

CC(C=[CH2:3])=[CH2:2].C[Si](C)(Cl)[CH3:1]>>C/C(=C/[CH3:3])[CH2:2][CH2:1][Si](C)(C)Cl
broken C1-H4; formed C1-C2, H4-C3
Ea = 57.9 ± 2.1 kcal/mol; reaction energy -18.2 ± 0.7 kcal/mol

C=C(C)[CH:2]=[CH2:3].C[Si](C)(Cl)[CH3:1]>>C=C(C)[CH:2]([CH2:1][Si](C)(C)Cl)[CH3:3]
broken C1-H4; formed C1-C2, H4-C3
Ea = 59.6 ± 2.1 kcal/mol; reaction energy -17.1 ± 0.7 kcal/mol